Substituent effects on [R]COCOC (loss of formaldehyde), calculated (gas phase, no zero-point energy; products apart; closed-shell steps only; lowest routes found; from a machine-learned potential, ±0.5 kcal/mol)

R = cyano: COCOCC#N → C=O.COCC#N

| R | barrier (kcal/mol) | reaction energy (kcal/mol) |
|---|---|---|
| amino | 58 | +17 |
| dihydroxyboryl | 69 | +14 |
| methoxy | 70 | +17 |
| dimethylphosphino | 72 | +16 |
| mercapto | 73 | +17 |
| carbamoyl | 73 | +14 |
| cyclopropyl | 75 | +17 |
| ethyl | 76 | +16 |
| chloromethyl | 76 | +17 |
| acetyl | 77 | +16 |
| difluoromethyl | 77 | +16 |
| methyl | 78 | +17 |
| 2-hydroxyethyl | 78 | +16 |
| hydroxymethyl | 79 | +17 |
| fluoromethyl | 79 | +16 |
| H | 79 | +17 |
| acetamido | 79 | +14 |
| cyano | 80 | +17 |
| dimethylamino | 81 | +17 |
| 2-thienyl | 81 | +17 |
| fluoro | 82 | +16 |
| methylthio | 84 | +17 |